Computed activation energies (electronic energies, gas phase; relative to separate molecules; closed-shell steps only; ±3 kJ/mol)

**CBC1=CC=C(Cl)C1**
* CBC1C=CC(Cl)=C1, barrier 119 kJ/mol  ([1,5] hydrogen shift)
* CBC1=CC(Cl)C=C1, barrier 133 kJ/mol  ([1,5] hydrogen shift)
* Cl[C@H]1C=C[C@@]2(BC2)C1, barrier 320 kJ/mol

---

**CCN(C)C(=O)N(C)C**
* C/N=C(/O)N(C)C.C=C, barrier 267 kJ/mol  (loss of ethylene)
* C/N=C(\O)N(C)C.C=C, barrier 268 kJ/mol  (loss of ethylene)
* C=C.CNC(=O)N(C)C, barrier 316 kJ/mol  (loss of ethylene)
* C=NC.CCN(C)[C]O, barrier 367 kJ/mol
* C=NC.CCN(C)C=O, barrier 422 kJ/mol

---

**C=C(C)C(=O)NCC**
* C=C(C)/C(O)=N\CC, barrier 201 kJ/mol  ([1,3] hydrogen shift)
* C/C=[NH+]/C([O-])=C(C)C, barrier 243 kJ/mol  ([1,5] hydrogen shift)
* C=C.C=C(C)C(=N)O, barrier 267 kJ/mol  (loss of ethylene)
* C=C1CC1(O)NCC, barrier 293 kJ/mol
* CCNC(O)=C1CC1, barrier 328 kJ/mol
* C=CC.CCN=C=O, barrier 336 kJ/mol  (loss of propene)
* C=C.C=C(C)C(N)=O, barrier 370 kJ/mol  (loss of ethylene)

---

**C[C@H]1O[C@@]2(N)N[C@H]2P1**
* C[C@H]1OC(=N)[C@@H](N)P1, barrier 135 kJ/mol
* CC1OC(N)(N)C=P1, barrier 174 kJ/mol
* CC=[PH]=CNC(N)=O, barrier 214 kJ/mol
* C[C@@H](O)P[C@@H]1NC1=N, barrier 232 kJ/mol
* C/C=P/[C@@H]1N[C@]1(N)O, barrier 256 kJ/mol

---

**C=CC(C)CC.OC1=CCN1**
* CC[C@H](C)CC[C@@H]1CNC1=O, barrier 101 kJ/mol  (addition)
* CC[C@H](C)[C@@H](C)[C@H]1CN=C1O, barrier 104 kJ/mol  (addition)
* CC[C@H](C)[C@H](C)[C@H]1CN=C1O, barrier 109 kJ/mol  (addition)
* CC[C@H](C)[C@@H](C)N1CC=C1O, barrier 221 kJ/mol  (addition)
* CCC(C)CCN1CC=C1O, barrier 232 kJ/mol  (addition)

---

**C=C(OCC)C(N)(Br)OC**
* C=C(OCC)C(=[NH2+])OC.[Br-], barrier 27 kJ/mol  (dissociation)
* C=C.COC(N)(Br)C(C)=O, barrier 213 kJ/mol  (loss of ethylene)
* CCOC(C)(Br)C(=N)OC, barrier 222 kJ/mol
* C=O.CCO/C(C)=C(/N)Br, barrier 250 kJ/mol  (loss of formaldehyde)
* C=C(OCC)C(=N)Br.CO, barrier 258 kJ/mol  (loss of methanol)
* C=C(OCC)C(=N)[OH+]C.[Br-], barrier 261 kJ/mol  (loss of bromide)
* C#CC(N)(Br)OC.CCO, barrier 350 kJ/mol  (loss of ethanol)